Computed reactions, easiest found (gas phase, no zero-point energy; relative to separate molecules; from a machine-learned potential, ±0.02 eV)

C=C/C=C\OC.N=CCl

| product | barrier (eV) | reaction energy (eV) |
|---|---|---|
| CO[C@@H]1C=CC[C@@H](Cl)N1 | 1.06 | -1.49 |
| CO[C@@H]1C=CCN[C@@H]1Cl | 1.50 | -1.34 |
| C/C=C\C(OC)C(=N)Cl | 1.86 | -0.99 |

N=CCl.c1ccoc1

| product | barrier (eV) | reaction energy (eV) |
|---|---|---|
| Cl[C@@H]1N[C@@H]2C=C[C@H]1O2 | 1.15 | -0.02 |
| Cl[C@@H]1N[C@H]2C=C[C@@H]1O2 | 1.29 | -0.02 |
| N=C[C@@H]1C=C[C@H](Cl)O1 | 1.99 | -0.24 |
| N=C(Cl)C1C=CCO1 | 2.16 | -0.31 |
| N=C[C@@H]1C=CO[C@@H]1Cl | 2.23 | -0.19 |
| Cl/C=N/C1C=COC1 | 2.46 | +0.03 |